Computed reactions and their energies (gas phase, electronic energies; reactants and products apart; closed-shell steps only; from a machine-learned potential)

**N=C1CN1S**

| product | reaction energy (eV) | kind |
|---|---|---|
| C=C([NH-])N=[SH+] | 0.90 ± 0.09 | ring opening |
| C=NS.[C-]#[NH+] | 0.11 ± 0.02 | retro-[2+1] cycloaddition |
| C=NC(=N)S | -1.50 ± 0.02 |  |

**CCC(=O)CCCN**

| product | reaction energy (eV) | kind |
|---|---|---|
| CCC1(O)CCCN1 | -0.06 ± 0.02 |  |
| CC.O=C1CCCN1 | -0.25 ± 0.02 | loss of ethane |
| CC=C=O.CCCN | 1.36 ± 0.02 |  |
| CCCCCN.[C-]#[O+] | 0.40 ± 0.02 | loss of carbon monoxide |
| C=N.CCC(=O)CC | 0.99 ± 0.02 |  |

**CC1=C(P)C1=O.CC1N=CCN1**

| product | reaction energy (eV) | kind |
|---|---|---|
| C/C(=C\P)C(=O)N1CC=NC1C | -2.41 ± 0.04 |  |
| CC1=C(PN2CCNC2C)C1=O | -1.02 ± 0.04 | addition |
| C[C@@]1(C[C@@H]2N=CCN2)C(O)=C1P | -0.20 ± 0.04 | addition |

**BC/N=C(/CC)CF**

| product | reaction energy (eV) | kind |
|---|---|---|
| CCC(CF)N1BC1 | -0.57 ± 0.02 |  |
| CC/C(C)=N/CBF | -2.48 ± 0.02 |  |
| BCN/C(=C/C)CF | 0.10 ± 0.02 | [1,3] hydrogen shift |
| B/C=N/C(=C)CC.F | 0.45 ± 0.02 | loss of hydrogen fluoride |

**C=C=NSC=O**

| product | reaction energy (eV) | kind |
|---|---|---|
| CC#N.O=C=S | -2.20 ± 0.02 |  |
| N#CCOC=S | -0.84 ± 0.02 | [3,3] sigmatropic shift |
| C=C=NOC=S | 1.63 ± 0.02 | [1,3] shift of a group |

**CC1CN(N)C1=N**

| product | reaction energy (eV) | kind |
|---|---|---|
| CC1CN([NH-])C1=[NH2+] | 0.95 ± 0.02 | [1,4] hydrogen shift |
| C=CC.N=C=NN | 1.12 ± 0.02 | retro-[2+2] cycloaddition |
| CC1C[NH2+]N=C1[NH-] | 0.43 ± 0.02 | [1,2] shift of a group |
| C=[N+](N)/C([NH-])=C\C | 1.98 ± 0.02 | ring opening |
| CC1[CH-]N([NH3+])C1=N | 3.04 ± 0.02 | [1,3] hydrogen shift |
| CCCN(N)C#N | -0.08 ± 0.02 |  |

**CCC1=CC=NCC1**

| product | reaction energy (eV) | kind |
|---|---|---|
| CCC1C=CN=CC1 | 0.13 ± 0.02 | [1,5] hydrogen shift |
| C=N/C=C\C(=C)CC | 0.96 ± 0.02 | ring opening |
| CCC1=CCNC=C1 | 0.12 ± 0.02 | [1,5] hydrogen shift |
| CCC1=C[CH-][NH+]=CC1 | 1.06 ± 0.02 | [1,2] hydrogen shift |
| CC[C@@]12CC=N[C@@H]1C2 | 0.45 ± 0.02 |  |
| C[C@@H]1[C@H]2C=NCC[C@@H]12 | 0.39 ± 0.02 |  |
| C1=CC2(CCN1)CC2 | 0.50 ± 0.02 |  |
| [C-]#[N+]CCC(=C)CC | 0.93 ± 0.02 |  |

**CCOCC(N)NC**

| product | reaction energy (eV) | kind |
|---|---|---|
| CCOCC=N.CN | 0.81 ± 0.02 | loss of methylamine |
| CCOC/C=N/C.N | 0.55 ± 0.02 | loss of ammonia |
| CCO/C=C\NC.N | 0.63 ± 0.02 | loss of ammonia |

**CC(N)(F)C(=O)SN**

| product | reaction energy (eV) | kind |
|---|---|---|
| C=C(N)C(=O)SN.F | 0.62 ± 0.02 | loss of hydrogen fluoride |
| CC(=N)C(=O)SN.F | 0.56 ± 0.02 | loss of hydrogen fluoride |
| C=C(F)C(=O)SN.N | 1.07 ± 0.02 | loss of ammonia |

**CC(C)C/C(=C/O)ON**

| product | reaction energy (eV) | kind |
|---|---|---|
| CC(C)C/C(=C/O)[NH2+][O-] | 0.49 ± 0.03 | [1,2] shift of a group |
| CC(C)CC(C=O)ON | -0.27 ± 0.03 |  |

**O=C1O[C@@]2(F)O[C@@H]12**

| product | reaction energy (eV) | kind |
|---|---|---|
| O=C=COC(=O)F | -1.28 ± 0.02 |  |
| O=CC(=O)F.[C-]#[O+] | -1.70 ± 0.02 | loss of carbon monoxide |
| O=C(F)C1OC1=O | -1.24 ± 0.02 |  |

**C=C(O)C(C)(C=N)C(=O)Cl**

| product | reaction energy (eV) | kind |
|---|---|---|
| C#N.C/C(O)=C(/C)C(=O)Cl | 0.07 ± 0.03 | loss of hydrogen cyanide |
| C#N.C/C(O)=C(\C)C(=O)Cl | -0.22 ± 0.03 | loss of hydrogen cyanide |
| CC(=O)C(C)(C=N)C(=O)Cl | -0.42 ± 0.03 | [1,3] hydrogen shift |
| C=C(O)C1(C)C=NC1=O.Cl | 1.07 ± 0.03 | loss of hydrogen chloride |